Computed reactions, easiest found (gas phase, electronic energies; products apart; ±0.6 kcal/mol)

**CCC(Br)(CO)C(=O)S**
→ CCC(Br)(CO)C(O)=S: ΔE 5.0 kcal/mol; barrier 34.1 kcal/mol
→ C=O.CC/C(Br)=C(/O)S: ΔE 35.9 kcal/mol; barrier 47.2 kcal/mol
→ CCC1(Br)COC1=O.S: ΔE 16.1 kcal/mol; barrier 54.3 kcal/mol
→ CC[C@@]1(Br)CO[C@]1(O)S: ΔE 20.1 kcal/mol; barrier 56.4 kcal/mol
→ Br.C/C=C(/CO)C(=O)S: ΔE 21.1 kcal/mol; barrier 58.1 kcal/mol
→ Br.CC/C(=C\O)C(=O)S: ΔE 13.4 kcal/mol; barrier 61.2 kcal/mol
→ CCC(Br)CO.O=C=S: ΔE -8.5 kcal/mol; barrier 70.7 kcal/mol